Lowest calculated barriers found (electronic energies, gas phase; reactants and products apart; ±0.6 kcal/mol)

reactant: NC(=O)C1=CCC1.S
product: N.O=C(S)C1=CCC1
barrier: 35.4 kcal/mol
reaction energy: +5.8 kcal/mol

reactant: NC(=O)C1=CCC1.S
product: NC(=O)[C@H]1CC[C@@H]1S
barrier: 43.3 kcal/mol
reaction energy: -26.2 kcal/mol

reactant: NC(=O)C1=CCC1.S
product: NC(=O)C1(S)CCC1
barrier: 45.7 kcal/mol
reaction energy: -25.0 kcal/mol